Calculated reactions, lowest barriers found (gas phase, no zero-point energy; products apart; closed-shell steps only)

**CC/C(=N\OC)C(C)=S**

| product | barrier (kcal/mol) | reaction energy (kcal/mol) | kind |
|---|---|---|---|
| C.C/C=C(\N=O)C(C)=S | 75.1 ± 2.1 | 29.4 ± 0.6 | loss of methane |